[1,5] hydrogen shift, calculated (electronic energies, gas phase; closed-shell steps only; ±0.6 kcal/mol)

(reaction energy, barrier; kcal/mol)
- CC#C/C(C=O)=C(\F)S → CC#C/C(=C/O)C(F)=S: -6.4, 1.8
- C=C1NC(O)C=C1OC → COc1cc(O)[nH]c1C: -7.8, 73.3
- CC1=C(C#N)CCO1 → C=C1OCCC1=C=N: 32.1, 68.9
- C#COC1=CN=CC1 → C#COC1C=CN=C1: 5.2, 35.2
- C=NC1=C(O)C(F)CCC1 → C/N=C1/CCCC(F)C1=O: 1.4, 37.4
- C=C1C(Cl)=CC1C → CC1=CC(Cl)=C1C: 29.8, 83.5
- C=C=C1C=C(C)COC1=O → C=Cc1cc(C)coc1=O: -24.1, 66.5
- C#CC(=S)/C=C(C)/N=C\S → C#CC(=S)C/C(C)=N\C=S: -0.5, 24.6
- C=C(C)/C(CC=N)=N\C → C=NC(CC=N)=C(C)C: 0.8, 37.5
- O=C1CCC(c2cccs2)N1 → O=C1CC/C(=C2/C=CCS2)N1: 10.4, 88.8